Loss of hydrogen bromide, calculated (electronic energies, gas phase; products apart; closed-shell steps only; ±0.6 kcal/mol)

(reaction energy, barrier; kcal/mol)
C/C=C1/NC1(C)CBr | Br.C=C(C)N=C=CC | 7.6 | 57.2
C=C(C)/C(Br)=N/[C@H]1C[C@@H]1C | Br.C=C(C)/C=N/C1CC1=C | 36.5 | 92.8
NCSCC#CC(=O)Br | Br.NCSC=C=C=C=O | 27.2 | 46.4
C=C(C)B(C)CC(N)Br | Br.C=C(C)B(C)/C=C/N | 13.9 | 22.0
CN(CS)C(C)(P)Br | Br.CC(=P)N(C)CS | 10.7 | 14.2
C[C@H]1CC[C@](Cl)(Br)N=N1 | Br.CC1=NN=C(Cl)CC1 | 0.2 | 32.6
C[C@]1(Br)CN[C@]1(C)CF | Br.CC1=CNC1(C)CF | 22.2 | 53.6
N=C(C#CBr)NCBr | Br.C=NC(=N)C#CBr | 26.9 | 39.0
C=C(C)C(O)(Br)ON | Br.C=C(C)C(=O)ON | -1.5 | 12.8
C=C=C(C)CC(S)Br | Br.C=C=C(C)/C=C/S | 15.1 | 45.9
C[C@H]1C=CC[C@@]1(C)Br | Br.CC1=CC=CC1C | 16.1 | 43.6
C=C=C(C)CC(S)Br | Br.C=C=C(C)CC=S | 18.0 | 36.7